Computed reactions, easiest found (gas phase, electronic energies; products apart)

C=CCC(C=O)NC
  C/N=C/C=O.C=CC   Ea = 45.0 ± 0.6 kcal/mol, energy change 15.8 ± 0.6 kcal/mol  (loss of propene)
  C=CCO/C=C\NC   Ea = 48.0 ± 0.6 kcal/mol, energy change 16.9 ± 0.6 kcal/mol  ([3,3] sigmatropic shift)
  C=CC/C=C/O.C=N   Ea = 56.0 ± 0.6 kcal/mol, energy change 24.6 ± 0.6 kcal/mol
  CNC1CCCC1=O   Ea = 65.7 ± 0.6 kcal/mol, energy change -24.1 ± 0.6 kcal/mol
  C[C@@H]1C[C@H](C=O)N1C   Ea = 70.6 ± 2.1 kcal/mol, energy change 0.9 ± 0.6 kcal/mol
  CNC1C=CCOC1   Ea = 72.2 ± 0.6 kcal/mol, energy change -0.3 ± 0.6 kcal/mol


CC(C)OC(C)(C)C(N)(Cl)Br
  Br.CC(C)OC(C)(C)C(=N)Cl   Ea = 18.9 ± 0.8 kcal/mol, energy change 10.4 ± 0.8 kcal/mol  (loss of hydrogen bromide)
  CC(C)OC(C)(C)C(=N)Br.Cl   Ea = 27.9 ± 0.8 kcal/mol, energy change 8.9 ± 0.8 kcal/mol  (loss of hydrogen chloride)
  C=CC.CC(C)(O)C(N)(Cl)Br   Ea = 65.4 ± 0.8 kcal/mol, energy change 14.6 ± 0.8 kcal/mol  (loss of propene)
  C=C(C)C(N)(Cl)Br.CC(C)O   Ea = 67.4 ± 0.8 kcal/mol, energy change 17.7 ± 0.8 kcal/mol
  CC(C)NC(Cl)(Br)C(C)(C)O   Ea = 82.1 ± 0.8 kcal/mol, energy change -1.6 ± 0.8 kcal/mol